Lowest calculated barriers found (gas phase, no zero-point energy; reactants and products apart)

**C/C=C/C=S.FCC1C=CC1**
- C[C@H]1C=CS[C@@H]2[C@H](CF)C[C@@H]21: energy change -43.5 ± 0.8 kcal/mol, Ea = 10.8 ± 0.8 kcal/mol
- C[C@H](/C=C\S)C1=CC[C@@H]1CF: energy change -21.5 ± 0.8 kcal/mol, Ea = 28.1 ± 0.8 kcal/mol

**CCC(C)OC(C)=C=O**
- C=CCC.CC(=O)C=O: energy change -0.2 ± 0.4 kcal/mol, Ea = 44.9 ± 0.4 kcal/mol
- C[C@H]1O[C@](C)(C=O)[C@@H]1C: energy change -11.8 ± 0.4 kcal/mol, Ea = 49.4 ± 2.0 kcal/mol
- C[C@H]1O[C@@](C)(C=O)[C@@H]1C: energy change -11.9 ± 0.4 kcal/mol, Ea = 49.6 ± 2.0 kcal/mol
- CC[C@H]1C[C@](C)(C=O)O1: energy change -10.6 ± 0.4 kcal/mol, Ea = 51.7 ± 2.0 kcal/mol
- C=C=C=O.CCC(C)O: energy change 25.3 ± 0.4 kcal/mol, Ea = 74.6 ± 0.4 kcal/mol